[3+2] cycloaddition, calculated (gas phase, electronic energies; relative to separate molecules; machine-learned potential, ±0.6 kcal/mol)

barrier, reaction energy in kcal/mol
C#[N+][O-].CO/C=C\C#N>>CO[C@@H]1ON=C[C@@H]1C#N  12.4  -42.7
C[Si](C)(C)/C=C/C#N.O=[O+][O-]>>C[Si](C)(C)[C@@H]1OOO[C@H]1C#N  4.6  -47.9
C=CC#N.O=[O+][O-]>>C=CC1=NOOO1  19.5  -18.2
C#[N+][O-].N#C/C=C\C=O>>N#C/C=C\C1OC=NO1  13.3  -33.2
C#[N+][O-].N#C/C=C\F>>N#C[C@@H]1ON=C[C@@H]1F  15.7  -36.9